[R]c1ccc[nH]1: calculated barriers for 5 substituents R (gas phase, electronic energies; closed-shell steps only; lowest routes found; ±2 kJ/mol)

R = dimethylphosphino: CP(C)c1ccc[nH]1 → CP(C)C=C=CC=N

barrier, kJ/mol
CN(C)c1ccc[nH]1 → CN(C)C=C=CC=N: 399
CP(C)c1ccc[nH]1 → CP(C)C=C=CC=N: 419
CC#Cc1ccc[nH]1 → CC#CC=C=CC=N: 452
OB(O)c1ccc[nH]1 → N=CC=C=CB(O)O: 457
c1cc[nH]c1 → C=C=CC=N: 460